Calculated relative energies of isomers, kcal/mol (gas phase, no zero-point energy; best shapes found)

| isomer | energy |
|---|---|
| C/C=C1/NC(O)OC1=N | 0.0 |
| CCC(=N)C(=N)OC=O | 1.1 ± 0.6 |
| C/C=C(/N)C(=N)OC=O | 4.7 ± 0.6 |

| isomer | energy |
|---|---|
| C=C=CSC(=O)CS(C)(=O)=O | 0.0 |
| C#CCSC(=O)CS(C)(=O)=O | 2.0 ± 0.8 |
| C#CCS/C(O)=C/S(C)(=O)=O | 12.5 ± 0.8 |
| C=C=COC(=S)CS(C)(=O)=O | 16.0 ± 0.8 |
| C#CCSC(=O)C=S(C)(=O)O | 33.2 ± 0.8 |
| C#CCSC(=O)CS(=C)(=O)O | 46.3 ± 0.8 |
| C#CCSC1(O)CS(=C)(=O)O1 | 67.1 ± 0.8 |

| isomer | energy |
|---|---|
| CCC(C)(C)OP(=O)(OC)OC | 0.0 |
| COP(=O)(OC)OCC(C)(C)C | 2.6 ± 0.8 |
| COP1(O)(OCC(C)(C)C)CO1 | 50.3 ± 0.8 |
| CO[PH]1(OC)OCC(C)(C)CO1 | 51.6 ± 0.8 |
| COP1(O)(OC)OC1C(C)(C)C | 52.5 ± 0.8 |

| isomer | energy |
|---|---|
| C[OH+]CSCO | 0.0 |
| COC[SH+]CO | 7.6 ± 0.4 |
| C[O+](CO)CS | 9.9 ± 0.4 |
| COC[OH+]CS | 14.7 ± 0.4 |

| isomer | energy |
|---|---|
| O=C(CCF)SCc1ccncc1 | 0.0 |
| FC/C=C1\OC2(C=CN=CC2)CS1 | 37.7 ± 0.9 |
| FC/C=C1\O[C@H]2C=NC=C[C@@H]2CS1 | 44.0 ± 0.9 |
| C=C1C=CN=CC1OC(=S)CCF | 45.0 ± 0.9 |

| isomer | energy |
|---|---|
| CC(=O)CCSC(=O)CCO | 0.0 |
| C/C(O)=C/CSC(=O)CCO | 13.5 ± 0.8 |
| CC(=O)CCS/C(O)=C/CO | 20.2 ± 0.8 |

| isomer | energy |
|---|---|
| C=C[C@@H](C)[C@@H](C)OC=O | 0.0 |
| C=C(OC=O)C(C)CC | 2.5 ± 0.4 |
| C=C1OCO[C@H](C)[C@@H]1C | 10.9 ± 0.4 |
| C=C(OC)C(C)C(C)=O | 11.0 ± 0.4 |
| C=COCOC(=C)CC | 33.0 ± 0.4 |
| C=COCO/C(C)=C/C | 33.9 ± 0.4 |
| C=C=C(C)C(C)OCO | 36.0 ± 0.4 |
| C#C[C@@H](C)[C@@H](C)OCO | 38.2 ± 0.4 |

| isomer | energy |
|---|---|
| C[C@H](O)[C@@](N)(F)C#N | 0.0 |
| C[C@H]1O/C(=N\N)[C@@H]1F | 40.2 ± 0.6 |
| CC(O)/C(F)=C/N=N | 44.8 ± 0.6 |
| C[C@H]1O[C@@]1(F)/C=N\N | 46.4 ± 0.6 |
| CC(O)C(F)=C=NN | 58.0 ± 0.6 |

| isomer | energy |
|---|---|
| CC/C(O)=C(/C)C=S | 0.0 |
| C=C(O)/C(C)=C\SC | 8.7 ± 0.6 |
| CSC1CC(O)=C1C | 15.3 ± 0.6 |

| isomer | energy |
|---|---|
| O=C(CS)SCC(F)(F)F | 0.0 |
| O/C(=C\S)SCC(F)(F)F | 13.8 ± 0.7 |
| FC(F)(F)COC(=S)CS | 15.1 ± 0.7 |
| OC1(SCC(F)(F)F)CS1 | 19.1 ± 0.7 |